Isomers by computed energy, kJ/mol (gas phase, electronic energies; best shapes found; machine-learned potential, ±3 kJ/mol)

CNCCC(=S)C(=O)OC < C=C(SN(C)C)C(=O)OC < COC1=C(O)CCN(C)S1 < CO/C(O)=C1/CCN(C)S1 < C=NCCC(=S)C(O)OC < C=C/C(SNC)=C(\O)OC
0, 39, 77, 82, 94, 121

---

CCCC(N)=O < CCCC(=N)O < CC/C=C(/N)O
0, 47, 102

---

C=C1CPC(S)S1 < CC(=S)C/P=C/S < CC(=S)CPC=S < C=C(C)SSC=P < CC1=[S+]C([S-])PC1
0, 48, 58, 59, 96

---

CC1(C)CCSC(=O)C1(O)F < CC(C)CCSC(=O)C(=O)F < C=CC(C)(C)C(O)(F)C(O)=S < CC(C)(CC=S)C(O)(F)C=O < C=C(C)CCS/C(O)=C(/O)F
0, 42, 112, 125, 183

---

CC1(C)CNCCC1=O < C=NCC(C)(C)C(C)=O < C=NCCC(O)=C(C)C < C=NCC(C)(C)C(=C)O
0, 64, 105, 111

---

CC/C(C)=C(/C)C(=N)N < C/C=C(/C)C(C)=C(N)N < CC1=C(C)C(N)(N)C1C < C/C=C(C)\C(C)=C(\[NH-])[NH3+]
0, 23, 59, 188

---

CC(C)N(C=O)CCl < CC(CC=O)NCCl < C[C@H]1C[C@H](O)N1CCl
0, 55, 98

---

Sc1ncc[nH]1 < S=C1N=CCN1 < SC1=NCC=N1 < N=CCN=C=S < [S-]C1=NCC=[NH+]1
0, 31, 53, 71, 123

---

CC(C)C(=O)/C=N/CF < CC(C)=C(O)/C=N/CF < C=C(C)/C(O)=C\NCF
0, 6, 57

---

BOB(C)[C@]1(C)[C@@H](C)P1Cl < BOB(C)P(Cl)/C(C)=C/C < BOB(C)C(C)(C=C)PCl < BOB(C)/C(C)=C(/C)PCl
0, 17, 39, 41